Computed reactions and their energies (electronic energies, gas phase; relative to separate molecules; products apart, ions in contact; closed-shell steps only)

CC1CC/C(=C\F)N1C
1. C=CCC/C(CF)=N/C; ΔE = 15.0 ± 0.6 kcal/mol
2. C=CCC/C(=C\F)NC; ΔE = 17.4 ± 0.6 kcal/mol
3. C/C=C\C/C(CF)=N/C; ΔE = 13.7 ± 0.6 kcal/mol
4. C[C@H]1[C@H]2C[C@@]2(CF)N1C; ΔE = 34.1 ± 0.6 kcal/mol

---

CC(Cl)C(N)[BH2-][N+]12CSC1(C)O2
1. CC(=O)SCNB[C@H](N)[C@@H](C)Cl; ΔE = -91.7 ± 0.8 kcal/mol

---

C=C1CCOCC1=C
1. C1CC2=C(CC2)CO1; ΔE = 10.8 ± 0.3 kcal/mol
2. C=C(C)C(=C)CC=O; ΔE = -3.2 ± 0.3 kcal/mol
3. C=CC(=C)C(=C)CO; ΔE = 11.2 ± 0.3 kcal/mol
4. CC1=C2CC2OCC1; ΔE = 29.6 ± 0.3 kcal/mol
5. C=C1CO[C@H]2C[C@@]12C; ΔE = 9.4 ± 0.3 kcal/mol
6. C=C(C=O)C(=C)CC; ΔE = -2.4 ± 0.3 kcal/mol

---

CN(CCO)[C@H]1C[C@@H](S)[C@@H]1Cl
1. CN(CCO)C1C=C(S)C1.Cl; ΔE = 21.8 ± 0.8 kcal/mol
2. C=CS.CN(/C=C\Cl)CCO; ΔE = 23.7 ± 0.8 kcal/mol
3. C=CO.CN[C@H]1C[C@@H](S)[C@@H]1Cl; ΔE = 15.0 ± 0.8 kcal/mol
4. C[C@@H]([C@@H](Cl)C=S)N(C)CCO; ΔE = 2.4 ± 0.8 kcal/mol
5. CN(CCO)C(CCl)CC=S; ΔE = 2.2 ± 0.8 kcal/mol
6. CN(CCO)[C@H]1C=C[C@@H]1Cl.S; ΔE = 24.6 ± 0.8 kcal/mol
7. C=C(S)C(Cl)CN(C)CCO; ΔE = -1.5 ± 0.8 kcal/mol

---

C[C@H]1C(=O)C(=N)CO[C@H]1C
1. C/C=C(/C)C(=O)C(=N)CO; ΔE = 10.1 ± 0.7 kcal/mol
2. C=CC(C)C(=O)C(=N)CO; ΔE = 12.7 ± 0.7 kcal/mol
3. CC1=C([O-])C(=[NH2+])COC1C; ΔE = 17.1 ± 0.7 kcal/mol
4. CO[C@@H](C)[C@@H](C)C(=O)C#N; ΔE = 10.0 ± 0.7 kcal/mol

---

[O-]C(F)CCl
1. O=CCF.[Cl-]; ΔE = -18.1 ± 0.4 kcal/mol
2. OC(F)[CH-]Cl; ΔE = 29.6 ± 0.4 kcal/mol

---

C#CC1(C)CN1.CC/C(Cl)=N/Br
1. C/C=C(\Cl)N(Br)/C=C/C1(C)CN1; ΔE = -22.3 ± 0.9 kcal/mol
2. C=C(N(Br)/C(Cl)=C/C)C1(C)CN1; ΔE = -21.6 ± 0.8 kcal/mol

---

CC1ON1O
1. CC(=O)NO; ΔE = -54.0 ± 0.3 kcal/mol
2. CC(O)N=O; ΔE = -28.4 ± 0.3 kcal/mol
3. CC(=O)N=O.[H][H]; ΔE = 0.8 ± 2.0 kcal/mol
4. C=CN(O)O; ΔE = 2.3 ± 0.4 kcal/mol

---

N=C=C(Br)CN
1. C=C(Br)C#N.N; ΔE = -8.8 ± 0.4 kcal/mol
2. C=C(Br)C(=N)N; ΔE = -22.7 ± 0.4 kcal/mol
3. N=C(Br)/C=C\N; ΔE = -29.1 ± 0.4 kcal/mol
4. C=N.NC#CBr; ΔE = 41.0 ± 0.4 kcal/mol
5. N#C/C(Br)=C/N.[H][H]; ΔE = 0.3 ± 0.4 kcal/mol
6. NCC1(Br)C=N1; ΔE = 12.2 ± 0.4 kcal/mol
7. C=N.N=C=CBr; ΔE = 25.4 ± 0.4 kcal/mol

---

C1CC2(CCN1)CC2
1. C=CC1CCNCC1; ΔE = -4.4 ± 0.6 kcal/mol
2. CCC1=CCNCC1; ΔE = -6.5 ± 0.6 kcal/mol
3. C=NCCC1(C)CC1; ΔE = 17.3 ± 0.6 kcal/mol

---

OC1(F)OP1CS
1. OC(O)(F)P1CS1; ΔE = -20.0 ± 0.5 kcal/mol
2. F.O=C1OP1CS; ΔE = 3.4 ± 0.5 kcal/mol

---

C/C=C1\OP1C.N=C(O)C(N)=O
1. CCC1(NC(=O)C(N)=O)OP1C; ΔE = -42.7 ± 0.8 kcal/mol
2. C[C@H](OC(=N)C(=N)O)[C@@H]1OP1C; ΔE = -7.7 ± 0.8 kcal/mol
3. CCC1(NC(=O)C(=N)O)OP1C; ΔE = -24.8 ± 0.8 kcal/mol